Calculated barriers (electronic energies, gas phase; relative to separate molecules; closed-shell steps only)

# CC(=S)/C=C(/N)CO
→ C/C(S)=C/C(N)=C/O: activation energy 1.00 ± 0.02 eV  ([1,5] hydrogen shift)
→ CC1=C[C@H](N)[C@H](O)S1: activation energy 2.47 ± 0.03 eV
→ CC(S)=C=C(N)CO: activation energy 2.66 ± 0.02 eV  ([1,3] hydrogen shift)
→ CC(=S)CC(=N)CO: activation energy 2.70 ± 0.02 eV  ([1,3] hydrogen shift)

* * *

# C=N/C=N\N(Cl)C(N=S)NC
→ CNC(N=S)/N=N/C=N\CCl: activation energy 0.80 ± 0.09 eV  ([1,5] shift of a group)
→ C=N.C=N/C=N\N(Cl)/C=N/S: activation energy 1.50 ± 0.09 eV
→ C=N/C=N\N(Cl)/C(=N\S)NC: activation energy 2.41 ± 0.09 eV  ([1,3] hydrogen shift)

* * *

# CCCC1=CCCCN1P
→ C=CCC/C(CCC)=N/P: activation energy 3.51 ± 0.03 eV
→ CC/C=C1\[CH-]CCC[NH+]1P: activation energy 3.67 ± 0.03 eV  ([1,3] hydrogen shift)
→ CC/C=C\C(CCC)=N\P: activation energy 3.91 ± 0.09 eV

* * *

# CO[C@]1(C)C(=C=O)[C@@H]1Br
→ COC(C)C(Br)=C=C=O: activation energy 2.07 ± 0.03 eV
→ C=C(OC)C(Br)C#CO: activation energy 2.11 ± 0.03 eV
→ C=O.CC1=C(C=O)C1Br: activation energy 2.51 ± 0.03 eV  (loss of formaldehyde)
→ C=C1C(=C=O)C1Br.CO: activation energy 3.28 ± 0.03 eV  (loss of methanol)

* * *

# CC/C(O)=N\C.FC1(F)C2=C1C2
→ CC/C(=N\C)O[C@]12C[C@H]1C2(F)F: activation energy 1.12 ± 0.04 eV  (addition)
→ C/N=C(/O)CC[C@]12C[C@H]1C2(F)F: activation energy 1.79 ± 0.04 eV  (addition)

* * *

# C/C(Cl)=C(/N)Br.CC(F)C(N)=O
→ C[C@H](F)[C@](N)(O)[C@](C)(Cl)C(=N)Br: activation energy 1.24 ± 0.04 eV  (addition)
→ C[C@@H](Cl)[C@@](N)(Br)OC(=N)[C@H](C)F: activation energy 1.54 ± 0.04 eV  (addition)
→ C[C@H](F)C(=O)[C@@](C)(Cl)C(N)(N)Br: activation energy 2.16 ± 0.04 eV
→ C/C(Cl)=C(\Br)NC(=O)C(C)F.N: activation energy 2.18 ± 0.04 eV

* * *

# O=N[C@]12OC[C@H]1N2S
→ [O-]/N=C1\OCC=[N+]1S: activation energy 0.78 ± 0.09 eV  (ring opening)
→ O/N=C1\OCC1N=S: activation energy 1.16 ± 0.03 eV
→ [O-][N+]#CC(CO)N=S: activation energy 1.65 ± 0.04 eV

* * *

# C=CO/C(O)=C/C
→ CC=C=O.CC=O: activation energy 1.46 ± 0.01 eV  (loss of acetaldehyde)
→ C=CO.CC=C=O: activation energy 2.07 ± 0.01 eV
→ C#C.CCC(=O)O: activation energy 2.34 ± 0.01 eV  (loss of acetylene)
→ C=CC(C)C(=O)O: activation energy 2.60 ± 0.01 eV  ([1,3] shift of a group)

* * *

# C=CCO[C@H]1CN(C)[C@H]1O
→ C=CCOC(C=O)CNC: activation energy 1.70 ± 0.03 eV
→ C=CCO/C=C\O.C=NC: activation energy 2.72 ± 0.09 eV  (retro-[2+2] cycloaddition)
→ C/N=C\O.C=CCOC=C: activation energy 2.79 ± 0.09 eV  (retro-[2+2] cycloaddition)
→ C=CC[OH+][CH-]CN(C)C=O: activation energy 3.27 ± 0.03 eV

* * *

# C[C@H]1CP1[C@H](N)S
→ C[C@H]1CP1[C@H]([NH3+])[S-]: activation energy 1.39 ± 0.02 eV  ([1,3] hydrogen shift)
→ CC1CP1C=N.S: activation energy 1.75 ± 0.02 eV  (loss of hydrogen sulfide)
→ C[C@H]1CP(S)[C@H]1N: activation energy 1.81 ± 0.02 eV

* * *

# CN([SiH3])/C(=N/P)C(=O)C#CO
→ CN([SiH3])/C(=[NH+]/P)C(=O)C#C[O-]: activation energy 1.04 ± 0.03 eV  ([1,6] hydrogen shift)
→ CN([SiH3])C1=NP/C(=C\O)C1=O: activation energy 1.40 ± 0.03 eV
→ CN([SiH3])/C(=N/P)C(O)=C=C=O: activation energy 1.58 ± 0.03 eV  ([1,5] hydrogen shift)
→ CN([SiH3])/C(N=P)=C(/O)C#CO: activation energy 1.60 ± 0.03 eV  ([1,5] hydrogen shift)
→ CN1[SiH2]/C(=C/O)C(=O)/C1=N\P: activation energy 1.66 ± 0.03 eV

* * *

# C=C(C#N)SC1CN1
→ C1=NC1.CC(=S)C#N: activation energy 1.89 ± 0.02 eV
→ C=C(C#N)S/C=[NH+]/[CH2-]: activation energy 1.95 ± 0.02 eV  (ring opening)
→ C=CNCC(=S)C#N: activation energy 2.03 ± 0.03 eV
→ N#C[C@]12CNC[C@H]1S2: activation energy 2.06 ± 0.03 eV
→ N#CC(=S)CCC=N: activation energy 2.26 ± 0.03 eV
→ C1=NC1.C=C(S)C#N: activation energy 2.63 ± 0.02 eV
→ C=C(C#N)S/C=N/C: activation energy 2.87 ± 0.02 eV
→ N=C=C1CN2CC2S1: activation energy 2.90 ± 0.02 eV
→ C=NCSC(=C)C#N: activation energy 3.14 ± 0.02 eV
→ N=C=C1C[C@H]2N[C@H]2S1: activation energy 4.33 ± 0.03 eV